Calculated relative energies of isomers, kcal/mol (gas phase, electronic energies; best shapes found; ±0.6 kcal/mol)

CC(CBr)CC(=O)Cl < CC(CCl)CC(=O)Br < C[C@@H]1CO[C@@H](Cl)[C@H]1Br < C[C@@H]1CO[C@@](Cl)(Br)C1 < C=C(C)CC(O)(Cl)Br
0.0, 1.1, 12.0, 13.2, 20.6

CC(=O)c1ncccn1 < c1cnc(C2CO2)nc1 < C1=NC2=COCC1C=N2
0.0, 25.2, 83.0